Calculated reaction path (electronic energies, gas phase; from a machine-learned potential, ±0.02 eV)

CC[Si]1(OC)CNCO1 → C=NC[Si](O)(CC)OC

22
reactant, positions in Å
C -2.266 1.170 0.800
C -1.633 0.308 -0.300
Si 0.145 -0.083 0.053
O 1.003 1.306 0.187
C 1.014 2.282 -0.837
C 1.013 -1.376 -1.018
N 1.166 -2.524 -0.084
C 1.242 -2.002 1.260
O 0.300 -0.932 1.453
H -3.319 1.363 0.602
H -2.191 0.679 1.770
H -1.759 2.130 0.883
H -1.707 0.817 -1.266
H -2.182 -0.630 -0.411
H 1.296 1.850 -1.801
H 0.037 2.758 -0.941
H 1.746 3.042 -0.574
H 2.003 -1.038 -1.332
H 0.483 -1.701 -1.912
H 0.342 -3.108 -0.152
H 1.024 -2.785 1.981
H 2.245 -1.608 1.434

22
transition state, 1.65 eV above the reactant
C -2.518 1.360 0.562
C -1.702 0.403 -0.314
Si -0.080 -0.073 0.488
O 0.911 1.255 0.474
C 0.960 2.159 -0.605
C 0.824 -1.275 -0.836
N 1.143 -2.407 -0.004
C 2.146 -2.493 0.780
O -0.081 -0.913 1.786
H -3.475 1.615 0.104
H -2.715 0.912 1.535
H -1.977 2.290 0.740
H -1.529 0.846 -1.300
H -2.273 -0.515 -0.487
H 1.183 1.658 -1.553
H 0.016 2.698 -0.723
H 1.749 2.884 -0.412
H 1.749 -0.838 -1.206
H 0.202 -1.610 -1.664
H 0.358 -3.009 0.216
H 2.165 -3.260 1.535
H 2.948 -1.775 0.682

22
product, -0.01 eV relative to the reactant
C -2.643 1.332 0.238
C -1.799 0.369 -0.606
Si -0.345 -0.310 0.322
O 0.637 0.905 0.818
C 1.119 1.898 -0.065
C 0.677 -1.525 -0.692
N 1.516 -2.245 0.251
C 2.768 -2.049 0.196
O -0.882 -1.104 1.638
H -3.479 1.735 -0.331
H -3.044 0.826 1.114
H -2.045 2.172 0.593
H -1.444 0.872 -1.511
H -2.412 -0.468 -0.949
H 1.601 1.461 -0.944
H 0.313 2.553 -0.400
H 1.854 2.497 0.467
H 1.258 -1.027 -1.480
H -0.001 -2.238 -1.165
H -0.288 -1.796 1.938
H 3.410 -2.540 0.918
H 3.232 -1.404 -0.554

Changing bonds at start, saddle and product (Å; atoms numbered as listed): N7-H20 1.01, 1.01, 2.51; C8-O9 1.44, 2.91, 4.04; O9-H20 2.70, 2.66, 0.96


C#CC1(C)C/C1=N/N → C=C=C(C)CC#[N+][NH-]

16
reactant, positions in Å
C -2.321 1.355 -0.426
C -1.220 0.963 -0.127
C 0.087 0.473 0.242
C 0.342 0.294 1.722
C 1.290 0.935 -0.646
C 0.774 -0.417 -0.716
N 0.850 -1.556 -1.251
N -0.054 -2.501 -0.773
H -3.285 1.710 -0.693
H 0.244 1.246 2.243
H -0.369 -0.409 2.152
H 1.346 -0.096 1.883
H 2.215 1.119 -0.116
H 1.066 1.618 -1.454
H -0.218 -3.176 -1.502
H -0.927 -2.083 -0.471

16
transition state, 1.88 eV above the reactant
C -2.013 0.176 -0.687
C -1.025 0.632 -0.016
C 0.273 0.448 0.496
C 0.563 0.478 1.969
C 1.387 0.827 -0.555
C 0.857 -0.509 -0.506
N 0.463 -1.408 -1.376
N -0.625 -2.084 -1.058
H -2.941 0.616 -1.003
H 0.442 1.485 2.366
H -0.113 -0.192 2.498
H 1.585 0.149 2.147
H 2.324 1.020 -0.046
H 1.137 1.506 -1.363
H -0.778 -2.720 -1.840
H -1.719 -0.950 -0.961

16
product, 0.00 eV relative to the reactant
C -2.519 1.387 -0.484
C -1.339 0.962 -0.113
C -0.152 0.546 0.250
C 0.131 -0.037 1.607
C 1.010 0.650 -0.714
C 1.615 -0.664 -1.052
N 1.481 -1.804 -0.747
N 1.566 -3.001 -0.382
H -2.820 2.412 -0.318
H 0.924 0.527 2.100
H -0.755 -0.011 2.233
H 0.468 -1.071 1.522
H 1.802 1.263 -0.278
H 0.705 1.143 -1.634
H 0.931 -3.553 -0.957
H -3.227 0.724 -0.963

Changing bonds at start, saddle and product (Å; atoms numbered as listed): C3-C6 1.48, 1.50, 2.51; N8-H16 1.01, 1.58, 6.10; C1-H16 3.71, 1.20, 1.08


ONC1(F)CS1 → [O-]/[NH+]=C(/F)CS

10
reactant, positions in Å
O -0.195 -0.056 1.811
N -0.764 0.729 0.792
C -0.292 0.326 -0.484
F -0.950 1.039 -1.417
C 1.110 0.006 -0.718
S -0.014 -1.446 -0.877
H -0.273 -0.977 1.502
H -1.771 0.602 0.822
H 1.767 -0.015 0.138
H 1.526 0.347 -1.655

10
transition state, 0.55 eV above the reactant
O -0.439 -0.293 1.699
N -0.821 0.611 0.785
C -0.225 0.665 -0.362
F -0.805 1.437 -1.250
C 0.958 -0.124 -0.702
S 0.336 -1.836 -0.505
H -0.179 -1.165 1.028
H -1.713 1.065 0.932
H 1.762 0.091 0.003
H 1.271 0.103 -1.716

10
product, +0.07 eV relative to the reactant
O -0.418 0.097 1.855
N -0.828 0.765 0.836
C -0.282 0.717 -0.336
F -0.868 1.427 -1.296
C 0.870 -0.145 -0.640
S 0.395 -1.906 -0.599
H 0.037 -1.861 0.693
H -1.653 1.358 0.945
H 1.656 0.029 0.091
H 1.235 0.072 -1.638

Bond lengths, start to saddle to product (Å; atoms in order): O1-H7 0.97, 1.13, 2.32; C3-S6 1.84, 2.57, 2.72; S6-H7 2.44, 1.75, 1.34